Easiest reactions found, calculated (gas phase, electronic energies; relative to the pair in contact; products in contact; closed-shell steps only)

reaction, barrier, reaction energy (kcal/mol)
COCOCBr.O=[N+]=O>>C/[O+]=C/OCBr.O=[NH+][O-],22.5 ± 0.6,-34.1 ± 0.7
COCOCBr.O=[N+]=O>>C/[O+]=C/OCBr.O=NO,35.9 ± 2.1,-45.7 ± 0.6
COCOCC1CO1.[BH4-]>>B.COCOCC(C)[O-],19.5 ± 0.6,3.5 ± 0.6
COCOCC1CO1.[BH4-]>>B.COCOCCC[O-],34.3 ± 0.6,6.8 ± 0.6
COCOCC1CO1.[BH4-]>>B.COCOC[CH-]CO,47.7 ± 0.6,36.7 ± 2.1
COCOCC1CO1.[BH4-]>>B.COCC1CO1.C[O-],51.6 ± 0.6,31.2 ± 0.7
COCOCC1CO1.[BH4-]>>C=CCOCOC.[BH2-]=O.[H][H],72.1 ± 2.1,-28.1 ± 0.6
COCOC[N+](=O)[O-].O=[N+]=O>>COCO[N+](=O)[O-].O=[N+]1CO1,72.1 ± 0.8,51.1 ± 0.8
COCOC.[N-]=[N+]=[N-]>>CN=[N+]=[N-].COC[O-],37.9 ± 0.6,22.1 ± 0.6
COCOC.[N-]=[N+]=[N-]>>COCN=[N+]=[N-].C[O-],48.6 ± 0.6,32.4 ± 0.6
COCOC.[N-]=[N+]=[N-]>>COC=O.[CH3-].[N-]=[N+]=N,78.0 ± 2.1,74.9 ± 2.1
COCOCS(C)(=O)=O.C[O-]>>C=S(=O)([O-])COCOC.CO,2.6 ± 0.8,-2.4 ± 0.8
COCOCS(C)(=O)=O.C[O-]>>CO.COCOC=S(C)(=O)[O-],12.0 ± 0.8,2.8 ± 0.8
COCOCS(C)(=O)=O.C[O-]>>C=S(C)(=O)[O-].CO.COC=O,39.2 ± 0.8,-15.4 ± 0.8
COCOCSC.[Cl-]>>CCl.COCOC[S-],39.2 ± 0.6,30.4 ± 0.6
COCOCSC.[Cl-]>>COCOCCl.C[S-],39.3 ± 0.6,29.4 ± 0.6
COCOCSC.[Cl-]>>COCCl.CSC[O-],45.8 ± 0.6,33.3 ± 0.6
COCOCSC.[Cl-]>>CCl.CSCOC[O-],46.2 ± 0.6,35.3 ± 0.6
COCOCSC.[Cl-]>>COC[O-].CSCCl,50.1 ± 0.6,34.8 ± 0.6
COCOCSC.[Cl-]>>CSCOCCl.C[O-],53.0 ± 0.6,50.4 ± 0.6